Calculated reactions, lowest barriers found (gas phase, electronic energies; products apart; closed-shell steps only)

Reactions of C/C=C(\CC)NCC
* CCN=C(CC)CC, Ea = 2.68 ± 0.02 eV, ΔE -0.13 ± 0.02 eV  ([1,3] hydrogen shift)
* CCNC1(CC)CC1, Ea = 3.40 ± 0.02 eV, ΔE 0.50 ± 0.02 eV
* C.C=N/C(=C/C)CC, Ea = 3.79 ± 0.09 eV, ΔE 0.79 ± 0.02 eV  (loss of methane)